Calculated reactions and barriers (gas phase, electronic energies; products apart)

reactant: CS[NH:1][C@@:2]1(N)[C@H](C)[CH2:3]1
product: CS/[N:1]=[C:2](\N)C(C)[CH3:3]
bonds: broken N1–H4, C2–C3; formed C3–H4
barrier: 49.9 ± 0.7 kcal/mol
reaction energy: -25.5 ± 0.6 kcal/mol

reactant: CS[NH:1][C@:2]1(N)C[C@H:3]1C
product: CS/[N:1]=[C:2](\N)C[CH2:3]C
bonds: broken N1–H4, C2–C3; formed C3–H4
barrier: 53.4 ± 2.1 kcal/mol
reaction energy: -24.8 ± 0.6 kcal/mol

* * *

reactant: CC(C)C1=CC([O-])=C[CH:2]([O:3]C)[C:1]1=O
product: CC(C)C1=CC(=O)C=[CH:2][C:1]1([O-])[O:3]C
bonds: broken C2–O3; formed C1–O3
barrier: 5.5 ± 0.5 kcal/mol
reaction energy: -2.0 ± 0.5 kcal/mol

reactant: CO[CH:2]1C=C([O-])C=C(C(C)C)[C:1]1=O
product: CO/[CH:2]=C\C([O-])=C/C(C(C)C)=[C:1]=O
bonds: broken C1–C2
barrier: 49.3 ± 0.6 kcal/mol
reaction energy: 30.1 ± 0.5 kcal/mol

* * *

reactant: O/[C:4](F)=C\[O:3][CH2:2][CH3:1]
product: O[CH:4](F)C=[O:3].[CH2:1]=[CH2:2]
bonds: broken C1–H5, C2–O3; formed C4–H5
barrier: 48.7 ± 0.5 kcal/mol
reaction energy: 7.1 ± 0.5 kcal/mol

reactant: CCO/C=[C:1](\[OH:2])[F:3]
product: CCOC=[C:1]=[O:2].[FH:3]
bonds: broken C1–F3, O2–H4; formed F3–H4
barrier: 54.5 ± 0.5 kcal/mol
reaction energy: 16.7 ± 0.5 kcal/mol

reactant: CCO/[CH:1]=[C:2](\O)[F:3]
product: CCO[C:1]#[C:2]O.[FH:3]
bonds: broken C1–H4, C2–F3; formed F3–H4
barrier: 84.7 ± 0.5 kcal/mol
reaction energy: 46.8 ± 0.5 kcal/mol